Computed reactions and their energies (gas phase, electronic energies; products apart; machine-learned potential, ±2 kJ/mol)

C=CCN(C)C(=O)Cl
- CN1CC(Cl)CC1=O: ΔE -84 kJ/mol
- C=CCO/C(Cl)=N/C: ΔE +87 kJ/mol  ([3,3] sigmatropic shift)
- C=CC.C=NC(=O)Cl: ΔE +113 kJ/mol  (loss of propene)
- C=CCCl.CN=C=O: ΔE +63 kJ/mol
- C/N=C(\O)Cl.C=C=C: ΔE +206 kJ/mol
- CN1CC=CC1(O)Cl: ΔE +19 kJ/mol
- C=C=C.CNC(=O)Cl: ΔE +118 kJ/mol